Substituent effects on [R]C(C)Cl with borohydride (loss of chloride), calculated (electronic energies, gas phase; relative to the pair in contact; products in contact; lowest routes found; from a machine-learned potential)

R = ethynyl: C#CC(C)Cl.[BH4-] → B.C#CCC.[Cl-]

| R | barrier (kJ/mol) | reaction energy (kJ/mol) |
|---|---|---|
| 4-methoxyphenyl | 95 ± 4 | -45 ± 4 |
| trimethylsilyl | 73 ± 2 | -53 ± 2 |
| amino | 44 ± 2 | -30 ± 1 |
| difluoromethyl | 98 ± 2 | -64 ± 2 |
| 2-oxopropyl | 99 ± 2 | -42 ± 2 |
| methylsulfinyl | 104 ± 2 | -33 ± 2 |
| H | 79 ± 1 | -42 ± 1 |
| ethynyl | 88 ± 2 | -51 ± 2 |
| 2-thienyl | 102 ± 3 | -35 ± 3 |